Calculated reactions, lowest barriers found (electronic energies, gas phase; products apart; closed-shell steps only)

Start: C[C@H](N=[N+]=[N-])[C@H]1CO1

| product | barrier (kJ/mol) | reaction energy (kJ/mol) |
|---|---|---|
| C/N=C/C1CO1.N#N | 173 ± 9 | -188 ± 2 |
| CC(=N)C1CO1.N#N | 175 ± 9 | -227 ± 2 |
| C/C=N\C1CO1.N#N | 183 ± 9 | -192 ± 2 |
| C=CC1CO1.[N-]=[N+]=N | 189 ± 2 | 87 ± 2 |
| C/C=C1/CO1.[N-]=[N+]=N | 238 ± 2 | 111 ± 2 |
| C=N/N=N\C(C)C=O | 248 ± 2 | 1 ± 2 |
| C/C=C/OCN=[N+]=[N-] | 256 ± 2 | -19 ± 2 |
| C/C(=N\N=N)C1CO1 | 263 ± 2 | 51 ± 2 |

---

Start: CCN(C)[SiH](C)O

| product | barrier (kJ/mol) | reaction energy (kJ/mol) |
|---|---|---|
| [CH2-][SiH](O)[NH+](C)CC | 269 ± 2 | 201 ± 2 |
| C.C=[N+](C)[SiH](C)[O-] | 303 ± 2 | 168 ± 2 |
| C=C.CN[SiH](C)O | 310 ± 2 | 84 ± 2 |
| C/C=N/C.C[SiH2]O | 330 ± 2 | 162 ± 2 |

---

Start: NC(Oc1ccccc1)C(=O)NCOC(F)(F)F

| product | barrier (kJ/mol) | reaction energy (kJ/mol) |
|---|---|---|
| NCOc1ccccc1.O=C=NCOC(F)(F)F | 452 ± 6 | 89 ± 5 |

---

Start: NC(C=O)C(=O)NCC(=O)O

| product | barrier (kJ/mol) | reaction energy (kJ/mol) |
|---|---|---|
| NC(C=O)C1=NCC(O)(O)O1 | 221 ± 3 | 105 ± 3 |
| N/C(=C/[O-])C(=O)[NH2+]CC(=O)O | 285 ± 3 | 101 ± 3 |
| O=C(O)CNC(=O)[C@H]1N[C@@H]1O | 294 ± 3 | 74 ± 3 |
| NC(C=O)C(=O)NC=C(O)O | 317 ± 3 | 105 ± 3 |

---

Start: CNC(=O)C(N)N(C)C

| product | barrier (kJ/mol) | reaction energy (kJ/mol) |
|---|---|---|
| CNC.CNC(=O)C=N | 204 ± 3 | 86 ± 3 |
| C[NH2+][C@]1([O-])N[C@@H]1N(C)C | 267 ± 3 | 232 ± 3 |
| CN/C(O)=C(/N)N(C)C | 315 ± 3 | 102 ± 3 |
| CNC(N)C(=O)N(C)C | 348 ± 3 | 19 ± 3 |
| CN(C)CN.CN=C=O | 394 ± 3 | 95 ± 3 |

---

Start: CNC(=O)C(N)NC(C)=O

| product | barrier (kJ/mol) | reaction energy (kJ/mol) |
|---|---|---|
| CNC(=O)C([NH3+])/N=C(/C)[O-] | 167 ± 3 | 113 ± 3 |
| CC(=N)O.CNC(=O)C=N | 186 ± 3 | 137 ± 3 |
| C=C1N[C@H](N)[C@@](O)(NC)O1 | 270 ± 3 | 164 ± 3 |

---

Start: CC(=O)C1=C(NO)CCC1

| product | barrier (kJ/mol) | reaction energy (kJ/mol) |
|---|---|---|
| C/C(O)=C1\CCC\C1=N/O | 31 ± 3 | -23 ± 3 |

---

Start: C=NC(S)(Cl)NC

| product | barrier (kJ/mol) | reaction energy (kJ/mol) |
|---|---|---|
| C=NC(=S)NC.Cl | 20 ± 2 | -34 ± 2 |
| C=NC([S-])(Cl)[NH2+]C | 126 ± 2 | 55 ± 2 |
| C=[NH+]C([S-])(Cl)NC | 144 ± 2 | 79 ± 2 |
| C=N/C(S)=N\C.Cl | 212 ± 2 | 36 ± 2 |